Calculated relative energies of isomers, eV (gas phase, no zero-point energy; best shapes found)

| isomer | energy |
|---|---|
| C/N=C/CCCO | 0.00 |
| C=NCCCCO | 0.14 ± 0.02 |
| CN1CCCCO1 | 1.05 ± 0.02 |
| C=CCCN(C)O | 1.66 ± 0.02 |

---

| isomer | energy |
|---|---|
| CC1=CC[C@H](C)[C@@H]1CO | 0.00 |
| C=C1CC[C@H](C)[C@@H]1CO | 0.12 ± 0.02 |
| C=C(C)[C@H]1COC[C@@H]1C | 0.38 ± 0.02 |
| C=C(C)C(CO)C(=C)C | 0.70 ± 0.02 |
| C=C(C)C1COC1(C)C | 0.85 ± 0.02 |

---

| isomer | energy |
|---|---|
| C=C1CCCN=C1O | 0.00 |
| C=NC(=O)C(=C)CC | 0.74 ± 0.02 |
| C#CCC/C(O)=N\C | 1.62 ± 0.02 |
| C=NC1(O)CCC1=C | 1.73 ± 0.02 |
| C=N[C@]12CC[C@@]1(C)O2 | 2.07 ± 0.02 |

---

| isomer | energy |
|---|---|
| C=NOC(=O)C1C=C=CCO1 | 0.00 |
| C=NOC(=O)[C@H]1OCC2=C[C@H]21 | 0.43 ± 0.03 |
| C=NOC1=COCC2=CC2O1 | 1.12 ± 0.03 |